Computed activation energies (electronic energies, gas phase; relative to separate molecules; ±0.9 kcal/mol)

CC1([CH:1]=[NH:2])CS1.C[C:3](C)=NC#[N:4]>>C[C@@]1([C@H:1]2[NH:2][C:3](C)(C)N=C=[N:4]2)CS1
formed C1–N4, N2–C3
activation energy 21.8 kcal/mol